Loss of formic acid, calculated barrier and reaction energy (gas phase, electronic energies; products apart)

(barrier, reaction energy; kcal/mol)
CC(C)C1(OC=O)CCCO1>>CC(C)C1=CCCO1.O=CO  33.1 ± 0.4  16.8 ± 0.4
C=C(O)C(=N)OC(O)O>>C=C(O)C(N)=O.O=CO  14.5 ± 0.6  -12.5 ± 0.6
C=C1CNP(C(=O)O)C1C>>C=C1[CH-][NH+]=PC1C.O=CO  51.5 ± 0.7  35.2 ± 0.7
O=COCc1osc(=S)c1S>>C=C1OSC(=S)C1=S.O=CO  50.5 ± 0.8  23.3 ± 0.8
CC(C)C1(OC=O)CCCO1>>CC(C)=C1CCCO1.O=CO  33.0 ± 0.4  16.2 ± 0.5
C=C=C(O)C(C)OC=O>>C=C=C(O)C=C.O=CO  47.0 ± 0.4  15.3 ± 0.4